Isomers by computed energy, kcal/mol (electronic energies, gas phase; best shapes found)

CC(=O)CC(C)(Br)OCCl  0.0
C[C@@]1([C@@](C)(Br)OCCl)CO1  24.8 ± 0.7
C[C@]1(OBr)C[C@]1(C)OCCl  54.7 ± 0.7

C=C1CCC(C)(C)C1(O)F  0.0
C#CC(O)(F)C(C)(C)CC  34.5 ± 0.7
C=C1OC1(F)C(C)(C)CC  37.7 ± 0.7

CC1CC(=S)N=C1Br  0.0
C=C(C)C(Br)N=C=S  6.4 ± 0.6
C=C(C)/C=N\[C]SBr  31.5 ± 0.6

CC1C[SiH2]CCO1  0.0
CCC[SiH2]CC=O  0.1 ± 0.5
C1COCC[SiH2]C1  4.6 ± 0.5
C=C[SiH2]CC(C)O  11.8 ± 0.5
C/C=C/[SiH2]CCO  12.1 ± 0.5
C=C(C)OCC[SiH3]  21.3 ± 0.5

CN(Cc1ccc(Cl)cc1)[N+](=O)[O-]  0.0
C/N=[N+](\[O-])OCc1ccc(Cl)cc1  12.1 ± 0.9
CO/[N+]([O-])=N/Cc1ccc(Cl)cc1  13.4 ± 0.9

CC1(Cl)N=C(Cl)NCO1  0.0
CC/N=C(Cl)\N=C(/O)Cl  12.2 ± 0.6
C=N/C(Cl)=N\C(C)(O)Cl  17.3 ± 0.6
C/C(Cl)=N\C(Cl)=N/CO  17.9 ± 0.7

O=c1[nH]snc1F  0.0
N=c1oc(F)ns1  4.9 ± 2.1
N=C1OC1(F)N=S  67.4 ± 2.1

FC(F)(F)c1ccc(C[S-])cc1  0.0
FC(F)(F)c1ccc([CH-]S)cc1  15.5 ± 0.8
C=C1C=CC([S-])(C(F)(F)F)C=C1  19.3 ± 0.8
FC(F)(F)c1[c-]cc(CS)cc1  42.0 ± 0.8
[CH2-]Sc1ccc(C(F)(F)F)cc1  43.1 ± 0.9

FC(F)OC(F)[S-]  0.0
FC(F)(F)OC[S-]  2.4 ± 0.5
FC(F)(F)O[CH-]S  40.5 ± 0.5

CSCC(=O)[O-]  0.0
COC(=O)C[S-]  14.7 ± 0.4
CO/C([O-])=C/S  30.4 ± 0.4
CO/C([O-])=C\S  30.9 ± 0.4